Loss of carbon dioxide, calculated (gas phase, no zero-point energy; products apart; closed-shell steps only)

(barrier, reaction energy; kcal/mol)
O=C(Cl)OC1(NO)C=C1>>O=C=O.ONC1=CC1Cl  19.7 ± 0.7  -16.1 ± 0.6
O=C(O)N1CCNO1>>C1CNON1.O=C=O  35.9 ± 0.6  -2.3 ± 0.6
CC(=S)OC(=O)F>>CC(F)=S.O=C=O  39.9 ± 0.5  -15.2 ± 0.5
CCNN(C)C(=O)O>>CCNNC.O=C=O  42.2 ± 0.6  6.2 ± 0.6
C/C=N/C(C)(CO)OC=O>>CC/N=C(\C)CO.O=C=O  46.6 ± 0.7  -17.2 ± 0.7
COC1NOC(=O)S1>>COC(=N)S.O=C=O  48.9 ± 0.7  -49.3 ± 0.6
COC1NOC(=O)S1>>CO/C=[NH+]/[S-].O=C=O  59.9 ± 2.1  -21.6 ± 0.6